Computed barriers and reaction energies (electronic energies, gas phase; relative to separate molecules; products apart, ions in contact; closed-shell steps only; machine-learned potential)

reactant: CC(C)[CH:1](O)[C:2](C)(C)[SH:3]
product: CC(C)[C:1](O)=[C:2](C)C.[SH2:3]
bonds: broken C1-H4, C2-S3; formed S3-H4
barrier: 68 ± 1 kcal/mol
reaction energy: 16 ± 1 kcal/mol

reactant: CC(C)C(O)[C:1](C)([CH3:2])[SH:3]
product: CC(C)C(O)[C:1](C)=[CH2:2].[SH2:3]
bonds: broken C1-S3, C2-H4; formed S3-H4
barrier: 69 ± 1 kcal/mol
reaction energy: 19 ± 1 kcal/mol

reactant: CC(C)(S)[CH:2]([CH:1](C)C)[OH:3]
product: CC(C)(S)[CH:2]=[C:1](C)C.[OH2:3]
bonds: broken C1-H4, C2-O3; formed O3-H4
barrier: 72 ± 1 kcal/mol
reaction energy: 12 ± 1 kcal/mol

reactant: CC(C)[CH:1](O)[C:2](C)(C)[SH:3]
product: CC(C)[CH2:1]O.C[C:2](C)=[S:3]
bonds: broken C1-C2, S3-H4; formed C1-H4
barrier: 74 ± 1 kcal/mol
reaction energy: 20 ± 1 kcal/mol

reactant: CC(C)[CH:1]([OH:2])[C:3](C)(C)S
product: CC(C)[CH:1]=[O:2].C[CH:3](C)S
bonds: broken C1-C3, O2-H4; formed C3-H4
barrier: 88 ± 1 kcal/mol
reaction energy: 13 ± 1 kcal/mol

reactant: CC(C)(S)[CH:2]([CH:1](C)C)[OH:3]
product: CC(C)(S)[CH:2]=[O:3].C[CH2:1]C
bonds: broken C1-C2, O3-H4; formed C1-H4
barrier: 90 ± 1 kcal/mol
reaction energy: 12 ± 1 kcal/mol

reactant: C[SH:3].O=C1C=C[C:2](=[O:1])N1
product: C[S:3][C:2]1([OH:1])C=CC(=O)N1
bonds: broken S3-H4; formed O1-H4, C2-S3
barrier: 34 ± 1 kcal/mol
reaction energy: 0 ± 1 kcal/mol

reactant: C[SH:4].O=C1[NH:2][C:1](=O)C=[CH:3]1
product: C[S:4][CH:3](C=[C:1]=O)C(=O)[NH2:2]
bonds: broken C1-N2, S4-H5; formed N2-H5, C3-S4
barrier: 41 ± 1 kcal/mol
reaction energy: 8 ± 1 kcal/mol

reactant: C[SH:3].O=C1NC(=O)[CH:2]=[CH:1]1
product: C[S:3][CH:1]1C(=O)NC(=O)[CH2:2]1
bonds: broken S3-H4; formed C1-S3, C2-H4
barrier: 44 ± 1 kcal/mol
reaction energy: -25 ± 1 kcal/mol

reactant: O=C1C=CC(=[O:1])N1.S[CH3:2]
product: [O-]c1ccc([OH:1])[nH]1.[SH+]=[CH2:2]
bonds: broken C2-H3; formed O1-H3
barrier: 60 ± 2 kcal/mol
reaction energy: 57 ± 2 kcal/mol